Computed reactions, easiest found (gas phase, no zero-point energy; reactants and products apart; closed-shell steps only)

reactant: CC1=CSC[C@]1(C)[C@@H](C)[SiH3]
product: C=C1CSC[C@]1(C)[C@@H](C)[SiH3]
reaction energy: 4.3 ± 0.7 kcal/mol
barrier: 60.5 ± 0.7 kcal/mol

reactant: CC1=CSC[C@]1(C)[C@@H](C)[SiH3]
product: CC1=C(C)CSC1.CC=[SiH2]
reaction energy: 40.5 ± 0.7 kcal/mol
barrier: 64.0 ± 0.7 kcal/mol

reactant: CC1=CSC[C@]1(C)[C@@H](C)[SiH3]
product: C/C(C=S)=C(\C)CC(C)[SiH3]
reaction energy: 14.4 ± 0.7 kcal/mol
barrier: 79.8 ± 0.7 kcal/mol

reactant: CC1=CSC[C@]1(C)[C@@H](C)[SiH3]
product: C=C(C)[C@](C)(C=S)[C@@H](C)[SiH3]
reaction energy: 22.3 ± 0.7 kcal/mol
barrier: 91.7 ± 2.1 kcal/mol

reactant: CC1=CSC[C@]1(C)[C@@H](C)[SiH3]
product: C=C(C(C)[SiH3])C(C)(C)C=S
reaction energy: 19.5 ± 0.7 kcal/mol
barrier: 92.6 ± 2.1 kcal/mol


reactant: CC/C=C/N=N.COC1CP1F
product: CC[C@H](/C=N\N)[C@@]1(OC)CP1F
reaction energy: -26.3 ± 0.8 kcal/mol
barrier: 37.9 ± 0.9 kcal/mol

reactant: CC/C=C/N=N.COC1CP1F
product: CO[C@H](C)P(F)[C@@H](C)/C=C/N=N
reaction energy: -25.3 ± 0.8 kcal/mol
barrier: 83.5 ± 0.8 kcal/mol


reactant: CC(S)/C=C/F.NC1C=C1C=O
product: C/C(S)=C\[C@H](F)[C@@H]1[C@@H](N)[C@H]1C=O
reaction energy: -54.4 ± 0.8 kcal/mol
barrier: 19.9 ± 0.9 kcal/mol

reactant: CC(S)/C=C/F.NC1C=C1C=O
product: C/C(S)=C\[C@H](F)[C@H](O)C1=C[C@H]1N
reaction energy: -18.0 ± 0.8 kcal/mol
barrier: 31.9 ± 0.8 kcal/mol